Loss of acetic acid: 12 computed examples (electronic energies, gas phase; products apart)

reaction energy, barrier in kJ/mol
- C=C(C)N(C#N)C(C)(O)O → C=C(C)N=C=N.CC(=O)O: -12 ± 3, 100 ± 3
- CC(=O)OOCCCO → CC(=O)O.O=CCCO: -237 ± 2, 155 ± 2
- COCCOOC(C)=O → CC(=O)O.COCC=O: -230 ± 2, 148 ± 2
- CC#CCOOC(C)=O → CC#CC=O.CC(=O)O: -233 ± 2, 143 ± 2
- C=C(C)COOC(C)=O → C=C(C)C=O.CC(=O)O: -249 ± 2, 145 ± 2
- CC(=O)OOCC#N → CC(=O)O.N#CC=O: -210 ± 2, 146 ± 2
- CC(=O)OOCB(O)O → CC(=O)O.O=CB(O)O: -216 ± 3, 126 ± 3
- CC(=O)OOCc1ccco1 → CC(=O)O.O=Cc1ccco1: -243 ± 2, 154 ± 2
- COC(=O)COOC(C)=O → CC(=O)O.COC(=O)C=O: -221 ± 2, 138 ± 2
- C#CCOOC(C)=O → C#CC=O.CC(=O)O: -230 ± 1, 146 ± 1
- CC(=O)OOCc1ccc([N+](=O)[O-])cc1 → CC(=O)O.O=Cc1ccc([N+](=O)[O-])cc1: -238 ± 4, 147 ± 4
- CC(=O)OOCc1ccc(C(F)(F)F)cc1 → CC(=O)O.O=Cc1ccc(C(F)(F)F)cc1: -241 ± 5, 146 ± 5